Calculated reactions, lowest barriers found (gas phase, electronic energies; reactants and products apart; closed-shell steps only)

{
 "reactant": "CN=O.NC1(CBr)CC1",
 "reactions_kcal_mol": [
  {
   "product": "C.O=NNC1(CBr)CC1",
   "reaction_energy": -8.2,
   "barrier": 64.2,
   "error": 0.7
  }
 ]
}

{
 "reactant": "CCOC[C@]1(C)C[C@@H]1N",
 "reactions_kcal_mol": [
  {
   "product": "CCOCC(C)/C=C/N",
   "reaction_energy": -7.7,
   "barrier": 69.7,
   "error": 2.1
  },
  {
   "product": "C=C(COCC)C(C)N",
   "reaction_energy": -3.6,
   "barrier": 82.1,
   "error": 2.1
  },
  {
   "product": "CC1(C)CC1N.CC=O",
   "reaction_energy": 4.5,
   "barrier": 84.0,
   "error": 0.6,
   "type": "loss of acetaldehyde"
  },
  {
   "product": "CCOCC(C)(C)C=N",
   "reaction_energy": -11.3,
   "barrier": 86.2,
   "error": 0.6
  }
 ]
}

{
 "reactant": "BN(C)CCl",
 "reactions_kcal_mol": [
  {
   "product": "C=[N+](C)[BH2-]Cl",
   "reaction_energy": -3.6,
   "barrier": 27.8,
   "error": 0.4,
   "type": "[1,3] shift of a group"
  },
  {
   "product": "CN1BC1Cl.[H][H]",
   "reaction_energy": 50.6,
   "barrier": 71.6,
   "error": 0.4,
   "type": "loss of hydrogen"
  },
  {
   "product": "CNBCCl",
   "reaction_energy": -14.3,
   "barrier": 90.5,
   "error": 2.0
  },
  {
   "product": "BN=C.CCl",
   "reaction_energy": 27.2,
   "barrier": 101.6,
   "error": 0.3,
   "type": "loss of chloromethane"
  },
  {
   "product": "BN(Cl)CC",
   "reaction_energy": 21.9,
   "barrier": 105.5,
   "error": 0.4
  }
 ]
}

{
 "reactant": "N#CC1BN1",
 "reactions_kcal_mol": [
  {
   "product": "B=NCC#N",
   "reaction_energy": -14.7,
   "barrier": 48.0,
   "error": 0.4
  },
  {
   "product": "B=[NH+][CH-]C#N",
   "reaction_energy": 48.8,
   "barrier": 50.0,
   "error": 2.0,
   "type": "ring opening"
  },
  {
   "product": "B1N=C=CN1",
   "reaction_energy": 26.6,
   "barrier": 53.8,
   "error": 2.0,
   "type": "[1,3] shift of a group"
  },
  {
   "product": "N#C[BH-]1C=[NH+]1",
   "reaction_energy": 2.7,
   "barrier": 55.9,
   "error": 0.5,
   "type": "[1,2] shift of a group"
  },
  {
   "product": "N#CC1=[NH+][BH2-]1",
   "reaction_energy": 22.9,
   "barrier": 70.3,
   "error": 0.4,
   "type": "[1,2] hydrogen shift"
  },
  {
   "product": "[NH+]#CC1[BH-]=N1",
   "reaction_energy": 35.9,
   "barrier": 77.1,
   "error": 0.4,
   "type": "[1,4] hydrogen shift"
  }
 ]
}